Calculated reaction path (electronic energies, gas phase; ±0.5 kcal/mol)

O=CC1BSCN1 → C=[NH+]C(B[S-])C=O (ring opening)

Reactant (Å):
O 0.603 -1.007 -2.294
C -0.229 -0.215 -1.917
C -0.550 0.013 -0.472
B 0.046 1.420 0.006
S 0.870 1.235 1.540
C 0.331 -0.555 1.666
N -0.001 -1.045 0.363
H -0.781 0.416 -2.631
H -1.645 0.072 -0.388
H -0.027 2.448 -0.577
H -0.537 -0.544 2.320
H 1.125 -1.139 2.122
H 0.817 -1.411 -0.111

Transition state (Å), 34 kcal/mol above it:
O 0.625 -0.965 -2.149
C -0.161 -0.118 -1.790
C -0.414 0.201 -0.355
B 0.315 1.670 -0.021
S 1.581 1.725 1.125
C -0.222 -1.333 1.518
N 0.230 -0.796 0.462
H -0.696 0.521 -2.506
H -1.476 0.256 -0.122
H -0.157 2.544 -0.691
H -1.243 -1.143 1.812
H 0.426 -1.958 2.112
H 1.216 -0.913 0.234

Product (Å), at 26 kcal/mol:
O -0.325 -1.309 -1.764
C -0.643 -0.186 -1.446
C -0.405 0.429 -0.103
B 0.561 1.764 -0.197
S 1.947 1.785 0.826
C 0.005 -1.719 0.981
N 0.246 -0.486 0.815
H -1.127 0.498 -2.160
H -1.367 0.755 0.302
H 0.196 2.599 -0.967
H -0.816 -2.199 0.470
H 0.646 -2.281 1.649
H 1.102 0.040 1.222

Bond lengths, start to saddle to product (Å; atoms in order): S5-C6 1.87, 3.57, 4.01


CC(C#CS)CF → CC(C=C=S)CF

Reactant (Å):
C 1.164 -1.316 0.101
C 0.019 -0.392 0.520
C 0.260 0.973 0.052
C 0.462 2.091 -0.361
S 0.861 3.624 -0.950
C -1.288 -0.935 -0.030
F -2.350 -0.146 0.374
H 2.104 -0.972 0.526
H 0.978 -2.332 0.446
H 1.269 -1.326 -0.982
H -0.059 -0.385 1.610
H -0.347 4.172 -0.774
H -1.460 -1.942 0.349
H -1.274 -0.949 -1.119

Transition state (Å), 45 kcal/mol above it:
C 0.753 -1.512 0.439
C -0.072 -0.230 0.603
C 0.651 0.919 0.067
C 1.050 1.990 -0.438
S 1.742 3.377 -1.121
C -1.406 -0.394 -0.108
F -2.171 0.748 0.053
H 1.705 -1.423 0.956
H 0.210 -2.358 0.858
H 0.951 -1.708 -0.613
H -0.270 -0.066 1.665
H 0.145 2.715 -0.460
H -1.958 -1.230 0.318
H -1.256 -0.551 -1.176

Product (Å), at -14 kcal/mol:
C 0.948 -1.000 0.223
C -0.196 -0.056 0.560
C 0.068 1.370 0.137
C 1.191 1.774 -0.408
S 2.532 2.246 -1.047
C -1.473 -0.552 -0.089
F -2.537 0.266 0.263
H 1.866 -0.688 0.716
H 0.716 -2.013 0.546
H 1.134 -1.015 -0.852
H -0.362 -0.060 1.640
H -0.717 2.102 0.280
H -1.708 -1.562 0.248
H -1.388 -0.537 -1.176

Bond lengths, start to saddle to product (Å; atoms in order): S5-H12 1.34, 1.85, 3.51; C3-H12 3.36, 1.94, 1.08